Easiest reactions found, calculated (electronic energies, gas phase; products apart; closed-shell steps only)

Reactions of OCCCC#CCF
1. FC/C=C1\CCCO1; barrier 240 ± 2 kJ/mol, ΔE = -115 ± 2 kJ/mol
2. C=C=C(F)CCCO; barrier 279 ± 2 kJ/mol, ΔE = 3 ± 2 kJ/mol
3. C=CCC#CCF.O; barrier 305 ± 2 kJ/mol, ΔE = 55 ± 2 kJ/mol
4. C=C=C=CCCO.F; barrier 308 ± 2 kJ/mol, ΔE = 72 ± 2 kJ/mol
5. FCC1=CCCCO1; barrier 331 ± 2 kJ/mol, ΔE = -125 ± 2 kJ/mol
6. OCCCC1=C(F)C1; barrier 333 ± 9 kJ/mol, ΔE = 96 ± 2 kJ/mol
7. C=O.CCC#CCF; barrier 398 ± 2 kJ/mol, ΔE = 80 ± 2 kJ/mol

* * *

Reactions of OCC#CCc1ccco1
1. C=C=C=Cc1ccco1.O; barrier 303 ± 2 kJ/mol, ΔE = 57 ± 2 kJ/mol
2. OCC#C[C@@H]1[C@H]2C=CO[C@@H]12; barrier 310 ± 9 kJ/mol, ΔE = 108 ± 2 kJ/mol
3. C(/Cc1ccco1)=C1/CO1; barrier 336 ± 2 kJ/mol, ΔE = 23 ± 2 kJ/mol
4. C1#CC[C@@H]2OC=C[C@H]2OC1; barrier 347 ± 2 kJ/mol, ΔE = 115 ± 2 kJ/mol
5. O/C=C\C=C=CC#CCO; barrier 363 ± 2 kJ/mol, ΔE = 144 ± 2 kJ/mol

* * *

Reactions of CN(C)CC#Cc1ccc(N)cc1
1. CN(C)CC#CC1=CCC(=N)C=C1; barrier 375 ± 9 kJ/mol, ΔE = 121 ± 4 kJ/mol

* * *

Reactions of C#CCC(F)F
1. C#C/C=C/F.F; barrier 282 ± 2 kJ/mol, ΔE = 82 ± 2 kJ/mol
2. C#C/C=C\F.F; barrier 283 ± 2 kJ/mol, ΔE = 82 ± 2 kJ/mol
3. F/C=C1/CC1F; barrier 356 ± 2 kJ/mol, ΔE = 74 ± 2 kJ/mol
4. C=C=CC(F)F; barrier 357 ± 2 kJ/mol, ΔE = 0 ± 2 kJ/mol
5. C#CC(F)CF; barrier 443 ± 2 kJ/mol, ΔE = 49 ± 2 kJ/mol
6. C#CC(C)(F)F; barrier 577 ± 2 kJ/mol, ΔE = 5 ± 2 kJ/mol